Isomers by computed energy, eV (gas phase, no zero-point energy; best shapes found; ±0.02 eV)

C=C(C)B1CC(C)O1 < C=C1BCC(C)(O)C1 ≈ C=C(C)BCC(C)=O < C=C(C)B/C=C(/C)O < C=C1CBC(C)(C)O1 < C=C(C)BCC(=C)O < C=C1C[BH-]1CC(C)=[OH+]
0.00, 1.15, 1.15, 1.20, 1.44, 1.70, 3.13